Calculated start, saddle point and product (gas phase, no zero-point energy; from a machine-learned potential, ±2 kJ/mol)

CC(O)(Br)COCCl → Br.CC(=O)COCCl (loss of hydrogen bromide)

Start (Å)
C 1.048 -1.673 -0.110
C 0.353 -0.622 -0.944
O 1.133 -0.148 -1.988
Br -1.302 -1.440 -1.677
C -0.041 0.613 -0.161
O -0.749 0.221 0.996
C -1.262 1.283 1.705
Cl -2.665 2.053 0.876
H 1.956 -1.237 0.313
H 0.402 -2.012 0.694
H 1.320 -2.525 -0.733
H 1.379 -0.889 -2.549
H -0.648 1.264 -0.791
H 0.881 1.136 0.120
H -1.634 0.906 2.649
H -0.533 2.079 1.848

Saddle point (Å), 129 kJ/mol above the start
C 0.621 -1.804 -0.124
C 0.541 -0.508 -0.818
O 1.163 -0.240 -1.902
Br -1.038 -1.811 -2.767
C 0.002 0.697 -0.138
O -0.302 0.401 1.201
C -0.767 1.494 1.913
Cl -2.361 2.064 1.332
H 1.363 -1.643 0.670
H -0.322 -2.042 0.356
H 0.931 -2.595 -0.794
H 0.950 -1.014 -2.525
H -0.891 0.988 -0.703
H 0.738 1.503 -0.227
H -0.896 1.177 2.940
H -0.094 2.347 1.835

Product (Å), +17 kJ/mol from the start
C -0.151 -1.699 -0.168
C 0.186 -0.394 -0.815
O 0.530 -0.286 -1.975
Br 0.529 -2.940 -3.967
C 0.050 0.870 0.005
O 0.036 0.555 1.384
C -0.132 1.655 2.195
Cl -1.801 2.328 2.101
H 0.533 -1.877 0.662
H -1.151 -1.645 0.262
H -0.088 -2.503 -0.893
H 0.564 -1.757 -3.157
H -0.889 1.352 -0.287
H 0.876 1.541 -0.242
H 0.015 1.338 3.219
H 0.531 2.475 1.925

Bond lengths, start to saddle to product (Å; atoms in order): C2-Br4 1.99, 2.83, 4.07; O3-H12 0.96, 1.02, 1.89; Br4-H12 2.87, 2.16, 1.43